Calculated start, saddle point and product (electronic energies, gas phase; ±3 kJ/mol)

C=C=C(C)ON(C)[SiH2]S → C=CC(C)=O.C=N[SiH2]S

Start (Å)
C 1.575 1.703 2.649
C 0.822 1.364 1.635
C 0.083 1.081 0.589
C -1.170 1.796 0.203
O 0.546 0.083 -0.266
N -0.517 -0.856 -0.560
C -0.476 -1.923 0.422
Si -0.433 -1.173 -2.262
S 1.338 -2.161 -2.911
H 2.389 2.408 2.532
H 1.411 1.283 3.632
H -2.029 1.131 0.268
H -1.326 2.646 0.860
H -1.095 2.146 -0.827
H 0.488 -2.434 0.443
H -0.691 -1.515 1.410
H -1.258 -2.638 0.168
H -0.579 0.127 -2.927
H -1.528 -2.107 -2.564
H 2.128 -1.136 -2.559

Saddle point (Å), 87 kJ/mol above the start
C 1.727 0.632 2.081
C 0.762 0.817 1.220
C -0.051 1.274 0.223
C -1.205 2.186 0.511
O 0.037 0.734 -0.935
N -1.096 -0.946 -0.832
C -0.811 -1.492 0.411
Si -0.207 -1.409 -2.257
S 1.841 -1.899 -1.939
H 2.576 1.304 2.110
H 1.715 -0.194 2.780
H -2.128 1.614 0.408
H -1.148 2.614 1.509
H -1.223 2.983 -0.230
H -0.104 -2.327 0.435
H -0.285 -0.665 1.028
H -1.714 -1.685 0.992
H -0.387 -0.380 -3.283
H -0.798 -2.693 -2.691
H 2.170 -0.643 -1.608

Product (Å), -219 kJ/mol from the start
C 1.603 0.234 2.196
C 0.517 0.901 1.802
C 0.324 1.284 0.376
C -0.943 2.014 0.041
O 1.147 0.996 -0.473
N -1.358 -1.421 -0.628
C -0.697 -1.921 0.330
Si -0.739 -1.229 -2.244
S 1.302 -1.764 -2.514
H 2.361 -0.033 1.473
H 1.751 -0.046 3.228
H -1.781 1.326 0.177
H -1.092 2.854 0.719
H -0.919 2.355 -0.989
H 0.340 -2.262 0.235
H -0.256 1.182 2.507
H -1.155 -2.025 1.314
H -0.963 0.175 -2.612
H -1.509 -2.135 -3.109
H 1.741 -0.658 -1.892

Bond lengths, start to saddle to product (Å; atoms in order): O5-N6 1.45, 2.03, 3.48; C7-H16 1.09, 1.16, 3.82; C2-H16 3.26, 1.83, 1.08